Calculated start, saddle point and product (electronic energies, gas phase; ±0.5 kcal/mol)

C[C@H]1C2=CCC[C@]21C → C=C1CCC=CC1C

Reactant (Å):
C 1.471 -1.857 0.340
C 0.090 -1.338 0.632
C -0.076 0.037 1.138
C 0.532 1.226 1.216
C 0.267 1.984 -0.084
C 0.079 0.799 -1.072
C -0.624 -0.249 -0.204
C -2.113 -0.422 -0.388
H 2.107 -1.063 -0.050
H 1.426 -2.662 -0.394
H 1.940 -2.246 1.244
H -0.608 -2.092 0.979
H 1.230 1.558 1.972
H 1.103 2.632 -0.351
H -0.627 2.613 -0.030
H 1.062 0.451 -1.396
H -0.496 1.057 -1.962
H -2.548 -0.954 0.458
H -2.341 -0.984 -1.295
H -2.608 0.548 -0.458

Transition state (Å), 43 kcal/mol above it:
C 1.604 -1.423 0.134
C 0.111 -1.252 0.310
C -0.331 -0.197 1.368
C 0.043 1.090 1.291
C 0.607 1.619 -0.013
C -0.117 0.833 -1.146
C -0.690 -0.450 -0.613
C -2.070 -0.623 -0.315
H 2.098 -0.510 -0.186
H 1.802 -2.193 -0.610
H 2.053 -1.735 1.075
H -0.363 -2.204 0.536
H -0.257 1.788 2.062
H 1.689 1.487 -0.079
H 0.426 2.690 -0.113
H 0.574 0.626 -1.967
H -0.931 1.432 -1.552
H -1.750 -0.420 1.047
H -2.448 -1.639 -0.266
H -2.782 0.116 -0.665

Product (Å), at -46 kcal/mol:
C 1.011 -1.944 0.134
C -0.173 -1.033 0.482
C 0.200 -0.096 1.601
C 0.268 1.231 1.476
C -0.001 1.948 0.185
C 0.111 0.995 -1.006
C -0.653 -0.263 -0.721
C -1.704 -0.651 -1.444
H 1.846 -1.360 -0.251
H 0.723 -2.675 -0.621
H 1.356 -2.477 1.020
H -0.991 -1.671 0.828
H 0.529 1.831 2.340
H 0.698 2.778 0.068
H -1.002 2.389 0.212
H 1.168 0.754 -1.153
H -0.251 1.467 -1.919
H 0.427 -0.554 2.558
H -2.261 -1.545 -1.190
H -2.034 -0.086 -2.304

Bond lengths, start to saddle to product (Å; atoms in order): C3–C7 1.48, 2.03, 2.48; C8–H18 1.09, 1.41, 4.53; C3–H18 2.75, 1.47, 1.08


CCSC(=O)CBr → C=C.OC(=S)CBr (loss of ethylene)

Reactant (Å):
C 0.349 0.550 -2.129
C 0.545 1.344 -0.850
S -0.683 0.955 0.417
C 0.005 -0.556 1.014
O 1.027 -1.045 0.598
C -0.772 -1.189 2.149
Br -2.492 -1.837 1.531
H 0.446 -0.515 -1.934
H 1.108 0.834 -2.859
H -0.632 0.740 -2.559
H 0.433 2.413 -1.021
H 1.525 1.162 -0.414
H -0.219 -2.043 2.521
H -0.977 -0.472 2.938

Transition state (Å), 54 kcal/mol above it:
C 0.391 0.346 -1.914
C 0.225 1.554 -1.237
S 0.430 1.270 1.146
C 0.249 -0.395 1.048
O 0.826 -1.096 0.159
C -0.684 -1.113 1.979
Br -2.350 -1.454 1.028
H 0.744 -0.452 -0.884
H 1.286 0.227 -2.512
H -0.498 -0.164 -2.265
H -0.764 1.937 -1.033
H 1.025 2.275 -1.210
H -0.285 -2.084 2.255
H -0.933 -0.510 2.843

Product (Å), at 26 kcal/mol:
C 0.842 0.382 -2.644
C 0.616 1.509 -1.970
S 0.033 1.366 1.703
C -0.288 -0.201 1.407
O -0.096 -0.816 0.246
C -0.822 -1.145 2.437
Br -2.667 -1.601 2.021
H 0.226 -0.173 -0.409
H 1.839 -0.026 -2.745
H 0.037 -0.163 -3.119
H -0.378 1.921 -1.873
H 1.418 2.056 -1.495
H -0.271 -2.081 2.427
H -0.825 -0.688 3.416

Changing bonds at start, saddle and product (Å; atoms numbered as listed): C1–H8 1.09, 1.35, 2.38; C2–S3 1.81, 2.41, 3.72; O5–H8 2.65, 1.23, 0.97